Calculated relative energies of isomers, kcal/mol (gas phase, electronic energies; best shapes found; machine-learned potential, ±0.6 kcal/mol)

CC(=N)C=C=CNO  0.0
CC1=C/C(=C\NO)N1  6.2
C=C1C=C(CNO)N1  8.4
CC1=[NH+][C-](/C=N/O)C1  18.4
CC1=CC(CNO)=N1  28.5